Calculated relative energies of isomers, kcal/mol (electronic energies, gas phase; best shapes found; from a machine-learned potential, ±0.6 kcal/mol)

C[C@H]1CC[Si@H](C2CC2)O1 < CC(=O)CC[SiH2]C1CC1 < C/C(O)=C\C[SiH2]C1CC1 ≈ C=C(O)CC[SiH2]C1CC1
0, 34, 45, 45

C=C(C)[SiH2]CC(F)(F)F ≈ C=CC[SiH2]CC(F)(F)F < C[C@H]1C[Si@H]1CC(F)(F)F < CC1(C)[SiH2]C1C(F)(F)F < C=C(C)[SiH2]C(F)(F)CF
0, 0, 11, 18, 24

C[SiH2]Oc1ccccc1 < [SiH3]COc1ccccc1 < C1=CC2[SiH2]COC2=CC1 < C1=CC2C=C(C1)OC[SiH2]2 < [SiH3]COC1=CC=C=CC1
0, 47, 60, 100, 122

CCC1NCCCC1=N ≈ CCC1=C(N)CCCN1 < C=N/C(CC)=C(/N)CC < CCC1=C([NH3+])[CH-]CCN1 < CCC1=C(N)C[CH-]C[NH2+]1
0, 0, 14, 71, 72